[1,3] hydrogen shift: 15 computed examples (gas phase, electronic energies; closed-shell steps only)

reaction energy in kJ/mol
CCC1=C(O)OC(CC)ON1 | CC[C@H]1ON[C@@H](CC)C(=O)O1 | -88 ± 3
CN[C@H](C)[C@H](C)Br | C[NH2+]C(C)[C-](C)Br | 250 ± 2
CCCC(=O)C(S)CCl | CC/C=C(\O)C(S)CCl | 46 ± 3
C/C=N/S/C=C(\C)O | C/C=N/SCC(C)=O | -38 ± 2
N/C(=C/F)C1CC1 | [NH3+]/C(=C/F)[C-]1CC1 | 310 ± 2
O=NCC1CC(=O)O1 | O=NCC1C=C(O)O1 | 134 ± 2
CSC1=CC(N)=CC1 | C/[S+]=C1/CC=C([NH-])C1 | 226 ± 9
CC1=CC(=S)C(C)S[SiH2]1 | CC1=CC(S)=C(C)S[SiH2]1 | 4 ± 3
C=C(S)[C@H]1C(=O)[C@@H]1CBr | CC(=S)[C@H]1C(=O)[C@@H]1CBr | -18 ± 3
NC=C=CC(=O)O | N=C/C=C/C(=O)O | -74 ± 2
CNOC(O)(F)C(=N)NC | C/N=C(/N)C(O)(F)ONC | 21 ± 3
N/C=C1/COC1F | N=C[C@H]1CO[C@@H]1F | -13 ± 2
C=C1CNC(=C=C=N)C1 | C=C1CN=C(C=C=N)C1 | -68 ± 3
C/C(N)=C\Cl | C/C([NH3+])=[C-]\Cl | 257 ± 2
C=C(O)CC(=N)CCC | C=C(O)C/C(N)=C\CC | 20 ± 3